Computed barriers for different R in [R]C#N with pyridine ([4+2] cycloaddition) (electronic energies, gas phase; relative to separate molecules; closed-shell steps only; lowest routes found; ±0.7 kcal/mol)

R = 2-furyl: N#Cc1ccco1.c1ccncc1 → C1=CN2C=CC1N=C2c1ccco1

barrier, reaction energy (kcal/mol)
fluoro: 48, 16
trifluoromethyl: 48, 27
amino: 49, 26
acetoxy: 50, 23
cyanomethyl: 51, 32
bromo: 53, 30
chloro: 53, 28
2-furyl: 55, 33
H: 56, 37